Computed reactions and their energies (gas phase, electronic energies; relative to separate molecules; ±3 kJ/mol)

Start: N#C[SiH2][C@@]1(C=O)C[C@H]1N=N

| product | reaction energy (kJ/mol) |
|---|---|
| N#C[SiH2]/C(C=O)=C\C=N/N | -46 |
| N#C[SiH2]C(=C=O)C/C=N/N | -70 |

* * *

Start: CC1=NC1CS.O=C1[SiH2]CS1

| product | reaction energy (kJ/mol) |
|---|---|
| CC1=NC1CSC(=O)[SiH2]CS | -65 |
| CC1=NC1CS[SiH2]CSC=O | -120 |
| CC1=NC1CSSC[SiH2]C=O | -20 |

* * *

Start: C[C@@]12N[C@H]1[C@@H]2N

| product | reaction energy (kJ/mol) |
|---|---|
| CC(=N)/C=C/N | -217 |
| CC1(C=N)[CH-][NH2+]1 | 76 |

* * *

Start: N#CSSCO.S=C1CC=N1

| product | reaction energy (kJ/mol) |
|---|---|
| OCSSC1=NSC2=NC1C2 | 97 |
| N#CSSCOC1CC(S)=N1 | -81 |
| N#CSSCOSC1=NCC1 | -22 |